Computed reactions, easiest found (gas phase, electronic energies; reactants and products apart; closed-shell steps only; machine-learned potential)

CC1(F)CCC1
- C=C1CCC1.F: activation energy 62.5 ± 0.4 kcal/mol   ΔE = 21.3 ± 0.4 kcal/mol
- CC1=CCC1.F: activation energy 62.7 ± 0.4 kcal/mol   ΔE = 20.6 ± 0.4 kcal/mol
- C=C(F)CCC: activation energy 101.8 ± 0.4 kcal/mol   ΔE = -0.4 ± 0.4 kcal/mol

CSC(Cl)(Br)/N=C(\Cl)Br
- CS/C(Br)=N/C(Cl)(Cl)Br: activation energy 34.5 ± 0.7 kcal/mol   ΔE = -4.4 ± 0.6 kcal/mol
- CS/C(Cl)=N/C(Cl)(Br)Br: activation energy 35.4 ± 2.1 kcal/mol   ΔE = -4.5 ± 0.6 kcal/mol
- CS/C(Cl)=N\C(Cl)(Br)Br: activation energy 36.1 ± 2.1 kcal/mol   ΔE = 0.2 ± 0.6 kcal/mol
- C=S.Cl/C(Br)=N\C(Cl)Br: activation energy 47.8 ± 0.6 kcal/mol   ΔE = 24.3 ± 0.6 kcal/mol
- CC(Cl)(/N=C(\Cl)Br)SBr: activation energy 53.2 ± 0.6 kcal/mol   ΔE = -8.4 ± 0.6 kcal/mol
- Cl.ClC1(Br)N=C(Br)CS1: activation energy 71.2 ± 0.7 kcal/mol   ΔE = -8.8 ± 0.6 kcal/mol

NCC(=O)C(N)O
- N.NCC(=O)C=O: activation energy 40.8 ± 0.5 kcal/mol   ΔE = 16.4 ± 0.5 kcal/mol
- N=CC(=O)CN.O: activation energy 59.7 ± 0.5 kcal/mol   ΔE = 15.4 ± 0.5 kcal/mol
- NC/C(O)=C(/N)O: activation energy 80.2 ± 0.5 kcal/mol   ΔE = 8.4 ± 0.5 kcal/mol

COC(Br)(C#CC(C)C)CO
- C=O.CC(C)C=C=C(Br)CO: activation energy 52.0 ± 0.8 kcal/mol   ΔE = 14.5 ± 0.8 kcal/mol
- C=O.COC(Br)=C=CC(C)C: activation energy 53.4 ± 0.8 kcal/mol   ΔE = 25.6 ± 0.8 kcal/mol
- CC(C)C1COC(CO)=C1Br: activation energy 65.5 ± 0.8 kcal/mol   ΔE = -29.5 ± 0.8 kcal/mol
- COC1=C(Br)C(C(C)C)OC1: activation energy 71.2 ± 0.8 kcal/mol   ΔE = -18.8 ± 0.8 kcal/mol
- COC1(Br)CO/C1=C/C(C)C: activation energy 85.6 ± 0.8 kcal/mol   ΔE = -3.8 ± 0.8 kcal/mol
- COC(O)(Br)CC#CC(C)C: activation energy 107.1 ± 0.8 kcal/mol   ΔE = -8.6 ± 0.8 kcal/mol
- CCCC#CC(Br)(CO)OC: activation energy 124.2 ± 0.8 kcal/mol   ΔE = 0.5 ± 0.8 kcal/mol

CNSC.O=C1OCC1Cl
- CSN(C)C(=O)C(Cl)CO: activation energy 27.8 ± 0.7 kcal/mol   ΔE = -31.0 ± 0.7 kcal/mol
- CSN(C)[C@@]1(O)OC[C@@H]1Cl: activation energy 37.5 ± 0.7 kcal/mol   ΔE = -4.6 ± 0.7 kcal/mol
- CNC(=O)OCC(Cl)SC: activation energy 57.2 ± 0.7 kcal/mol   ΔE = -47.2 ± 0.7 kcal/mol

C=CC1(C)CCOC1=N
- C=CC(C)(C#N)CCO: activation energy 68.9 ± 0.6 kcal/mol   ΔE = 6.1 ± 0.6 kcal/mol
- C=CC(C)(C=N)CC=O: activation energy 90.8 ± 0.6 kcal/mol   ΔE = 14.8 ± 0.6 kcal/mol

C/C=C(/F)OC(C)O
- CC=O.CCC(=O)F: activation energy 25.1 ± 0.6 kcal/mol   ΔE = -12.4 ± 0.6 kcal/mol
- C=CO.CCC(=O)F: activation energy 35.6 ± 0.6 kcal/mol   ΔE = -3.2 ± 0.6 kcal/mol
- C/C=C(\O)F.CC=O: activation energy 46.2 ± 0.6 kcal/mol   ΔE = 12.0 ± 0.6 kcal/mol

CCCC(=S)SCC(C)=O
- C=C1CSC(S)(CCC)O1: activation energy 50.2 ± 0.7 kcal/mol   ΔE = 12.4 ± 0.7 kcal/mol
- C=C.C=C(S)SCC(C)=O: activation energy 56.3 ± 0.7 kcal/mol   ΔE = 41.1 ± 0.7 kcal/mol
- CC/C=C(/S)SCC(C)=O: activation energy 61.1 ± 0.7 kcal/mol   ΔE = 12.0 ± 0.7 kcal/mol
- C=C(C)OSC(=S)CCC: activation energy 72.7 ± 2.2 kcal/mol   ΔE = 28.0 ± 0.7 kcal/mol
- C=C=O.CCCC(=S)SC: activation energy 93.9 ± 0.7 kcal/mol   ΔE = 27.0 ± 0.7 kcal/mol

OC1C=NC1.[SiH3]/C=C\C=S
- O[C@@H]1C=N[C@@H]1[C@@H](S)/C=C\[SiH3]: activation energy 17.7 ± 0.7 kcal/mol   ΔE = -24.4 ± 0.7 kcal/mol
- O[C@@H]1C=N[C@@H]1SC/C=C\[SiH3]: activation energy 22.3 ± 0.8 kcal/mol   ΔE = -22.7 ± 0.7 kcal/mol
- [SiH3]/C=C\[C@@H](S)O[C@@H]1C=NC1: activation energy 32.2 ± 0.7 kcal/mol   ΔE = -12.3 ± 0.7 kcal/mol
- OC1CN(C(C=[SiH2])C=S)C1: activation energy 34.3 ± 0.7 kcal/mol   ΔE = 3.9 ± 0.7 kcal/mol
- [SiH3]C/C=C/SOC1C=NC1: activation energy 53.8 ± 0.7 kcal/mol   ΔE = -5.8 ± 0.7 kcal/mol

CC1=C(O)O[C@@H]2[C@@H](N)[C@H]12
- C/C(=C/C=C/N)C(=O)O: activation energy 34.6 ± 0.6 kcal/mol   ΔE = -35.9 ± 0.6 kcal/mol
- CC1=CC(N)=COC1O: activation energy 43.4 ± 0.6 kcal/mol   ΔE = -16.2 ± 0.6 kcal/mol
- CC(=C=O)[C@H]1[C@H](N)[C@H]1O: activation energy 55.6 ± 0.6 kcal/mol   ΔE = 9.8 ± 0.6 kcal/mol
- CC1=C(O)OCC1C=N: activation energy 59.5 ± 0.6 kcal/mol   ΔE = -12.5 ± 0.6 kcal/mol
- CC1=C/C(=C\N)OC1O: activation energy 70.3 ± 0.7 kcal/mol   ΔE = -15.5 ± 0.6 kcal/mol
- C[C@@H](C(=O)O)[C@@H]1C=C1N: activation energy 79.6 ± 0.6 kcal/mol   ΔE = 0.6 ± 0.6 kcal/mol

C=C(C)C(=C=CO)CF
- CC1=C(CF)/C(=C\O)C1: activation energy 36.7 ± 0.6 kcal/mol   ΔE = -7.4 ± 0.6 kcal/mol
- CC1(C)C(C=O)=C1CF: activation energy 42.5 ± 0.6 kcal/mol   ΔE = 8.9 ± 0.6 kcal/mol
- C=C(C)/C(=C\C=O)CF: activation energy 65.9 ± 0.7 kcal/mol   ΔE = -21.5 ± 0.6 kcal/mol
- C=CC.O=CC#CCF: activation energy 74.0 ± 0.6 kcal/mol   ΔE = 24.0 ± 0.6 kcal/mol

C=CC(O)(F)PC
- C=CC(=O)PC.F: activation energy 39.8 ± 0.5 kcal/mol   ΔE = 3.4 ± 0.5 kcal/mol
- C/C=C(\O)F.C=P: activation energy 50.6 ± 0.5 kcal/mol   ΔE = 26.4 ± 0.5 kcal/mol
- C=C/C(F)=P\C.O: activation energy 61.7 ± 0.5 kcal/mol   ΔE = 14.9 ± 0.5 kcal/mol
- C=C=C(O)PC.F: activation energy 62.0 ± 0.5 kcal/mol   ΔE = 28.2 ± 0.5 kcal/mol
- C=C/C(F)=P/C.O: activation energy 62.3 ± 0.5 kcal/mol   ΔE = 12.9 ± 0.5 kcal/mol
- CP[C@@]1(F)O[C@@H]1C: activation energy 68.0 ± 0.5 kcal/mol   ΔE = 9.8 ± 0.5 kcal/mol
- C=CC(=O)F.CP: activation energy 76.7 ± 0.5 kcal/mol   ΔE = 2.1 ± 0.5 kcal/mol